Isomers by computed energy, eV (gas phase, no zero-point energy; best shapes found; from a machine-learned potential, ±0.03 eV)

C/C(N)=C\C(=N)F  0.00
CC(=N)[C@@H]1N[C@H]1F  0.92
C=C(N)[C@@H]1N[C@H]1F  1.23
C=C(N)[CH-]/[NH+]=C\F  2.09
C=C(N)[CH-]/[NH+]=C/F  2.24

CN1CCNC(C)(N)S1  0.00
CC(=N)NCCN(C)S  0.09
CC(=N)SN(C)CCN  0.24
C/C(N)=N/CCN(C)S  0.25
CN1CCNC(N)CS1  0.25
CC(=N)NCC[NH+](C)[S-]  0.41